Calculated reactions and barriers (gas phase, electronic energies; closed-shell steps only; ±0.8 kcal/mol)

C=C1N=[N:1][CH2:2][C@](C)(CC)[C@H]1N → C=C1[N-][NH+:1]=[CH:2][C@](C)(CC)[C@H]1N ([1,2] hydrogen shift): broken C2–H3; formed N1–H3; ΔE = +7 kcal/mol; barrier 57 kcal/mol